Computed activation energies (gas phase, electronic energies; closed-shell steps only; machine-learned potential)

C#CC(C)=C1CCC1

| product | barrier (kcal/mol) | kind |
|---|---|---|
| C=C=C(C)C1=CCC1 | 47.8 ± 0.3 | [1,5] hydrogen shift |
| C=C=C(C)[C@@]12C[C@@H]1C2 | 84.0 ± 0.3 |  |

* * *

CC(C)(N)OC1(Cl)CCC1

| product | barrier (kcal/mol) | kind |
|---|---|---|
| C=C.C=C(Cl)OC(C)(C)N | 69.1 ± 2.1 | retro-[2+2] cycloaddition |
| CC(C)(N)O.ClC1=CCC1 | 77.1 ± 0.7 |  |
| C=C(C)OC1(Cl)CCC1.N | 77.5 ± 0.7 | loss of ammonia |
| CC(C)=O.NC1(Cl)CCC1 | 78.7 ± 0.7 | loss of acetone |

* * *

C=C/C=N\N

| product | barrier (kcal/mol) | kind |
|---|---|---|
| C/C=C\N=N | 31.6 ± 0.3 | [1,5] hydrogen shift |

* * *

COC/N=C/C=C/CC(C)=O

| product | barrier (kcal/mol) | kind |
|---|---|---|
| C=NC/C=C/CC(C)=O.C=O | 51.1 ± 0.8 | loss of formaldehyde |
| C=C/C=C\N(COC)C(C)=O | 66.5 ± 0.8 | [1,5] shift of a group |
| C=C=O.C=CC/C=N/COC | 72.1 ± 0.8 | loss of ketene |
| COC/N=C/C/C=C/C(C)=O | 81.2 ± 0.8 | [1,3] hydrogen shift |